Computed reactions, easiest found (gas phase, electronic energies; products apart, ions in contact; closed-shell steps only)

**C=CPC(=C)C(=C)C**
* C=CPC1=C(C)CC1, Ea = 1.80 ± 0.02 eV   reaction energy 0.21 ± 0.02 eV
* C=C1CC(C)PC1=C, Ea = 1.97 ± 0.02 eV   reaction energy -0.87 ± 0.02 eV
* C=C1P=CCCC1C, Ea = 2.26 ± 0.03 eV   reaction energy -1.02 ± 0.02 eV
* C#CC(=C)C.CC=P, Ea = 2.74 ± 0.02 eV   reaction energy 1.57 ± 0.02 eV
* C=C=C(C)C.C=C=P, Ea = 2.76 ± 0.02 eV   reaction energy 1.90 ± 0.02 eV

* * *

**C#COC(C)CNC**
* C=C=O.C=CCNC, Ea = 1.49 ± 0.02 eV   reaction energy -0.52 ± 0.02 eV
* C/C=C\NC.C=C=O, Ea = 1.58 ± 0.02 eV   reaction energy -0.77 ± 0.02 eV
* CNCC(C)C=C=O, Ea = 2.63 ± 0.09 eV   reaction energy -1.60 ± 0.02 eV
* C#CO.C=CCNC, Ea = 2.74 ± 0.02 eV   reaction energy 0.93 ± 0.02 eV

* * *

**C/C(=C/O)[C@@H](C)[C@H](C)N(C)O**
* C=N[C@@H](C)[C@H](C)/C(C)=C\O.O, Ea = 2.71 ± 0.03 eV   reaction energy -0.87 ± 0.03 eV

* * *

**CC1CN/C(=C(\N)Cl)O1**
* CC1CNC(=C=[NH2+])O1.[Cl-], Ea = 1.76 ± 0.03 eV   reaction energy 0.96 ± 0.03 eV
* CC1CNC(=C=N)O1.Cl, Ea = 2.32 ± 0.03 eV   reaction energy 1.62 ± 0.03 eV
* C=CCN/C(O)=C(\N)Cl, Ea = 3.15 ± 0.03 eV   reaction energy 0.47 ± 0.03 eV
* CC(O)CN=C=C(N)Cl, Ea = 3.58 ± 0.03 eV   reaction energy 1.13 ± 0.03 eV

* * *

**N#CC(=O)C1=COCC1**
* C/C=C(\C=O)C(=O)C#N, Ea = 2.66 ± 0.03 eV   reaction energy 0.33 ± 0.03 eV

* * *

**CCOC=C=CCl**
* C/C=[O+]/[CH-]/C=C\Cl, Ea = 1.86 ± 0.02 eV   reaction energy 1.11 ± 0.09 eV
* C#CC(Cl)OCC, Ea = 1.97 ± 0.02 eV   reaction energy 0.12 ± 0.02 eV
* C=C.O=C/C=C/Cl, Ea = 2.09 ± 0.02 eV   reaction energy -0.22 ± 0.02 eV
* C=C.O=C/C=C\Cl, Ea = 2.12 ± 0.02 eV   reaction energy -0.17 ± 0.02 eV
* C#CCCl.CC=O, Ea = 2.31 ± 0.02 eV   reaction energy 0.36 ± 0.02 eV
* C#CC=O.CCCl, Ea = 2.46 ± 0.02 eV   reaction energy 0.40 ± 0.02 eV
* CC/C(C=O)=C\Cl, Ea = 2.76 ± 0.02 eV   reaction energy -1.55 ± 0.02 eV